Ring opening: 6 computed examples (gas phase, no zero-point energy; closed-shell steps only; machine-learned potential)

(reaction energy; kcal/mol)
CC(C)(F)CC1=CCC1 → C=CC(=C)CC(C)(C)F: -8.1 ± 0.6
C[C@@H]1N(CN)[C@@]12C[C@]2(C)N → C/C=[N+](/CN)[C-]1CC1(C)N: 25.9 ± 0.8
CCC1C=CC1=O → CC/C=C/C=C=O: -3.2 ± 0.3
N=C1COON1 → N=C(C[O-])[NH+]=O: 5.5 ± 2.1
C[C@@]1(O)S[C@@H]1NCCO → CC(O)([S-])/C=[NH+]/CCO: 14.8 ± 0.6
O=C1CN2C=C(F)SN12 → [O-]C1=N[S+]=C(F)C=NC1: -15.6 ± 0.6